Computed reactions, easiest found (electronic energies, gas phase; reactants and products apart; ±0.6 kcal/mol)

# CCC([SiH3])S.CCC1(N)CO1

| product | barrier (kcal/mol) | reaction energy (kcal/mol) | kind |
|---|---|---|---|
| CCC(=N)OC.CCC([SiH3])S | 40.3 | -16.3 |  |
| CC[C@H](S)[SiH2]O[C@](C)(N)CC | 56.5 | -68.9 |  |

# CC#C/C(N)=C(\C)N

| product | barrier (kcal/mol) | reaction energy (kcal/mol) | kind |
|---|---|---|---|
| C=C(N)C(N)=C=CC | 50.7 | 5.3 | [1,5] hydrogen shift |
| C=C=[C-]/C([NH3+])=C(\C)N | 67.5 | 60.5 | [1,5] hydrogen shift |
| C=C=C=C(N)C(C)N | 69.5 | 14.5 | [1,5] hydrogen shift |
| CC=C=C(N)C(C)=N | 74.0 | -1.0 | [1,5] hydrogen shift |